Calculated reactions, lowest barriers found (gas phase, electronic energies; reactants and products apart; closed-shell steps only; machine-learned potential)

# C=C1CP1C.C=CCCCC

| product | barrier (kcal/mol) | reaction energy (kcal/mol) | kind |
|---|---|---|---|
| CCC/C=C/CC1(C)CP1C | 32.4 ± 0.8 | -34.8 ± 0.8 | addition |

# C=NC#C/C(F)=N/OC=O

| product | barrier (kcal/mol) | reaction energy (kcal/mol) | kind |
|---|---|---|---|
| O=CON1CN=C=C=C1F | 49.0 ± 0.7 | 30.9 ± 0.7 | ring closure (ring of 6) |

# Cc1nsc(C(=O)Cl)n1

| product | barrier (kcal/mol) | reaction energy (kcal/mol) | kind |
|---|---|---|---|
| Cc1nsc(Cl)n1.[C-]#[O+] | 63.3 ± 0.6 | 11.0 ± 0.7 | loss of carbon monoxide |
| Cc1nsc(=O)c(Cl)n1 | 66.1 ± 0.6 | 19.8 ± 0.6 |  |
| C=C1N=C(C(=O)Cl)SN1 | 82.7 ± 0.6 | 31.0 ± 0.6 | [1,3] hydrogen shift |

# C/C(N)=C(/C)OC(C)O

| product | barrier (kcal/mol) | reaction energy (kcal/mol) | kind |
|---|---|---|---|
| CC(=O)C(C)N.CC=O | 33.2 ± 0.6 | 2.6 ± 0.6 | loss of acetaldehyde |
| C/C(N)=C(/C)O.CC=O | 45.3 ± 0.6 | 13.6 ± 0.6 | loss of acetaldehyde |
| C=C(OC(C)O)C(C)=N.[H][H] | 66.5 ± 0.6 | 28.0 ± 0.6 | loss of hydrogen |
| C=CO/C(C)=C(\C)N.O | 69.1 ± 0.6 | 19.4 ± 0.6 | loss of water |
| C=C=C(C)N.CC(O)O | 79.4 ± 0.7 | 30.2 ± 0.7 |  |
| C.C/C(N)=C(/C)OC=O | 84.7 ± 0.6 | 0.4 ± 0.6 | loss of methane |

# CC(=O)[C@]1(F)CNC[C@@H]1Cl

| product | barrier (kcal/mol) | reaction energy (kcal/mol) | kind |
|---|---|---|---|
| C=NCC(Cl)/C(F)=C(/C)O | 48.9 ± 0.7 | 24.7 ± 0.7 |  |

# CN(N)CC1CO1

| product | barrier (kcal/mol) | reaction energy (kcal/mol) | kind |
|---|---|---|---|
| CC(=O)CN(C)N | 60.3 ± 2.1 | -29.4 ± 0.5 |  |
| CN(N)/C=C/CO | 63.7 ± 0.5 | -15.8 ± 0.5 |  |
| CN(N)/C=C\CO | 65.6 ± 0.5 | -10.6 ± 0.5 |  |

# BC1=CNCN1.Cc1ososc1C

| product | barrier (kcal/mol) | reaction energy (kcal/mol) | kind |
|---|---|---|---|
| C[C@H]1SOSO[C@]1(C)[BH2-]C1=[NH+]CN=C1 | 38.6 ± 1.0 | -31.2 ± 1.0 | addition |
| BC1=NCN[C@H]1[C@@]1(C)OSOS[C@@H]1C | 40.1 ± 1.0 | -10.8 ± 1.0 | addition |

# OC[C@]1([C@@H](F)Cl)CN1

| product | barrier (kcal/mol) | reaction energy (kcal/mol) | kind |
|---|---|---|---|
| C/N=C(/CO)C(F)Cl | 66.1 ± 0.6 | -6.6 ± 0.6 |  |